Easiest reactions found, calculated (electronic energies, gas phase; reactants and products apart; ±0.6 kcal/mol)

reaction, reaction energy, barrier (kcal/mol)
C=C(C)/C(C)=C/CF >> CC1=C(C)C(CF)C1  +4  43
C=C(C)/C(C)=C/CF >> CC(C)=C(C)/C=C\F  +1  73
C=C(C)/C(C)=C/CF >> C=C/C(C)=C(/C)CF  +2  74
C=C(C)/C(C)=C/CF >> C=C(C)C(=C)CCF  0  82
C=C/C=C1\CN1.FC1N=C1CBr >> F[C@@H]1N2CC=C[C@]3(CN3)[C@]12CBr  -50  21
C=C/C=C1\CN1.FC1N=C1CBr >> C=C[C@@H](C1=CN1)[C@@]1(CBr)N[C@@H]1F  +3  40
C=C/C=C1\CN1.FC1N=C1CBr >> C=C[C@@H]([C@@H]1CN1)N1C(F)=C1CBr  +18  53
CC1CSN1O.FC(S)C(=S)Cl >> C[C@@H]1CSN1OS[C@@H](Cl)[C@H](F)S  -5  52
C=C[C@@](C)(S)[C@H](C)F >> C[C@H](F)[C@]1(C)S[C@H]1C  -9  52
C=C[C@@](C)(S)[C@H](C)F >> C=CC(C)(S)C=C.F  +16  61
C=C[C@@](C)(S)[C@H](C)F >> C/C=C(/C)S.C=CF  +23  63
C=C[C@@](C)(S)[C@H](C)F >> C=CC(C)(C)C(F)S  +1  94